Isomers by computed energy, kcal/mol (electronic energies, gas phase; best shapes found; ±0.5 kcal/mol)

isomer,energy
ClC1OCN=C1Br,0.0
O=C/C(Cl)=N/CBr,4.9
O=C/C(Br)=N\CCl,12.0
C=NC(Cl)(Br)C=O,13.9